Calculated reactions (electronic energies, gas phase; relative to separate molecules; closed-shell steps only)

reactant: BrC#CC1NO1.N#C/C(Br)=C\O
product: N#C[C@@](Br)(C=O)/C(=C/Br)[C@@H]1NO1
barrier: 123 ± 4 kJ/mol

reactant: BrC#CC1NO1.N#C/C(Br)=C\O
product: N#C[C@@](Br)(C=O)/C(=C/Br)[C@H]1NO1
barrier: 126 ± 4 kJ/mol

reactant: BrC#CC1NO1.N#C/C(Br)=C\O
product: N#CC(Br)(CO)NC(=O)C#CBr
barrier: 134 ± 9 kJ/mol

reactant: BrC#CC1NO1.N#C/C(Br)=C\O
product: N=C(C(Br)=C=C1NO1)/C(Br)=C\O
barrier: 170 ± 9 kJ/mol

---

reactant: C/C=C(\Br)S/C(Br)=C(/C)C=O
product: CC1=CO[C@@H](C)[C@]2(Br)S[C@]12Br
barrier: 179 ± 9 kJ/mol

reactant: C/C=C(\Br)S/C(Br)=C(/C)C=O
product: C/C=C(\Br)SC1(Br)OC=C1C
barrier: 206 ± 3 kJ/mol

reactant: C/C=C(\Br)S/C(Br)=C(/C)C=O
product: C=C(C=O)[C@@]1(Br)S[C@@]1(Br)CC
barrier: 240 ± 3 kJ/mol

reactant: C/C=C(\Br)S/C(Br)=C(/C)C=O
product: C=C[C@@]1(Br)S[C@@]1(Br)[C@@H](C)C=O
barrier: 256 ± 3 kJ/mol

reactant: C/C=C(\Br)S/C(Br)=C(/C)C=O
product: C/C=C(\Br)C(C)(C=O)C(=S)Br
barrier: 302 ± 3 kJ/mol

---

reactant: CC[C@@H](C)CC[C@@H](C)[SiH3]
product: C.CC/C=C/CC(C)[SiH3]
barrier: 392 ± 9 kJ/mol